Easiest reactions found, calculated (gas phase, electronic energies; reactants and products apart; closed-shell steps only; from a machine-learned potential)

C/C(=C/O)C(O)CF

| product | barrier (kJ/mol) | reaction energy (kJ/mol) | kind |
|---|---|---|---|
| C/C(C=O)=C/CF.O | 150 ± 2 | +36 ± 2 | loss of water |
| C/C=C/O.O=CCF | 361 ± 9 | +96 ± 2 |  |


COC1C=N1.C[C@@]1(O)O[C@@H]1S

| product | barrier (kJ/mol) | reaction energy (kJ/mol) | kind |
|---|---|---|---|
| C=N[C@H](OC)S[C@H]1O[C@@]1(C)O | 159 ± 3 | -160 ± 3 |  |


C=CC/C(NS)=C(/C)NC

| product | barrier (kJ/mol) | reaction energy (kJ/mol) | kind |
|---|---|---|---|
| C[C-]1C(NS)=CCC[NH+]1C | 265 ± 3 | +129 ± 3 |  |


COC(N)/N=C(\C)C(C)C

| product | barrier (kJ/mol) | reaction energy (kJ/mol) | kind |
|---|---|---|---|
| C=C(/N=C/OC)C(C)C.N | 180 ± 3 | +46 ± 3 | loss of ammonia |
| C=C(/N=C/N)C(C)C.CO | 189 ± 3 | +57 ± 3 | loss of methanol |
| C=O.CC(C)C(C)/N=C\N | 210 ± 3 | +51 ± 3 | loss of formaldehyde |
| CO.C[C-]([N+]#CN)C(C)C | 238 ± 3 | +164 ± 3 | loss of methanol |
| C/C(=N\C=N)C(C)C.CO | 241 ± 3 | +66 ± 3 | loss of methanol |
| C.C/C(=N\C(N)=O)C(C)C | 420 ± 3 | -94 ± 3 | loss of methane |


C[C@@H]1NN2C[C@]1(N)N2

| product | barrier (kJ/mol) | reaction energy (kJ/mol) | kind |
|---|---|---|---|
| C[C@@H]1[NH2+]N2[CH-][C@]1(N)N2 | 311 ± 2 | +279 ± 2 | hydrogen shift |
| CC1NN(N)CC1=N | 317 ± 3 | -69 ± 2 |  |
| CC1NN(C)NC1=N | 343 ± 2 | -86 ± 2 |  |


C#C/C(O)=C/C.C=C(C)P1OS1

| product | barrier (kJ/mol) | reaction energy (kJ/mol) | kind |
|---|---|---|---|
| C[C@@H]1C(O)=C=CC[C@]1(C)P1OS1 | 88 ± 4 | -71 ± 4 | [4+2] cycloaddition |
| C#CC(=O)[C@@H](C)C[C@H](C)P1OS1 | 102 ± 4 | -118 ± 4 | addition |
| C[C@@H]1C[C@@](C)(P2OS2)C=C=C1O | 102 ± 4 | -87 ± 4 | [4+2] cycloaddition |
| C/C=C(\O)C1=CCC2(C)P([O-])[S+]12 | 112 ± 4 | -323 ± 4 |  |
| C#C/C(=C/C)OCC(C)P1OS1 | 221 ± 4 | -45 ± 4 | addition |


C#C/C(N)=N/C1CC1

| product | barrier (kJ/mol) | reaction energy (kJ/mol) | kind |
|---|---|---|---|
| C#CC(=N)/N=C/CC | 166 ± 2 | -37 ± 2 |  |
| C#CC(=N)/N=C\CC | 196 ± 2 | -28 ± 2 |  |
| NC=C=C=NC1CC1 | 302 ± 2 | +29 ± 2 | [1,3] shift of a group |
| C=C=C(N)N1[C@@H]2C[C@@H]21 | 391 ± 2 | +169 ± 2 |  |


C=C(F)[C@@H](C)[C@@H](C)CO

| product | barrier (kJ/mol) | reaction energy (kJ/mol) | kind |
|---|---|---|---|
| C[C@H]1CO[C@@](C)(F)[C@H]1C | 220 ± 3 | -97 ± 3 |  |
| C/C=C(/C)F.C=CCO | 246 ± 3 | +94 ± 3 |  |
| C=C=C(C)C(C)CO.F | 286 ± 3 | +97 ± 3 | loss of hydrogen fluoride |
| C#C[C@@H](C)[C@@H](C)CO.F | 293 ± 3 | +108 ± 3 | loss of hydrogen fluoride |
| C=C(C)C(C)C(=C)F.O | 303 ± 3 | +40 ± 3 | loss of water |
| C[C@@H]1[C@H](F)COC[C@@H]1C | 328 ± 3 | -49 ± 3 |  |